Calculated relative energies of isomers, kcal/mol (gas phase, no zero-point energy; best shapes found; ±0.6 kcal/mol)

| isomer | energy |
|---|---|
| B[C@@H]1C[C@@]1(C)CC | 0.0 |
| BCCC(=C)CC | 0.2 |
| B=CC(C)(C)CC | 14.2 |
| B=CCC(C)CC | 15.6 |

| isomer | energy |
|---|---|
| C=N/C(N)=C/C(C)=N | 0.0 |
| C=N/C(N)=C/N=C/C | 10.7 |
| C/N=C(/N)C1N=C1C | 22.6 |
| CN1C(=N)[C@@H]2N[C@@]21C | 31.0 |
| C=C1[N-]C1C(=[NH2+])NC | 46.7 |
| C=N[C@@]1(N)[C@H]2N[C@]21C | 54.0 |

| isomer | energy |
|---|---|
| NC=C=C(Br)CNC=O | 0.0 |
| NC#CC(Br)(C=O)CN | 18.4 |
| NC#C[C@@]1(Br)CN[C@H]1O | 27.9 |

| isomer | energy |
|---|---|
| CC1(N)CC(O)=CC(=O)O1 | 0.0 |
| CC(N)(O)CC(=O)C=C=O | 18.5 |
| C[C@@]1(N)C[C@@](O)(C=C=O)O1 | 35.4 |

| isomer | energy |
|---|---|
| N=c1[nH]nc(Cl)s1 | 0.0 |
| N#CN/N=C(/S)Cl | 22.9 |
| N=C=N/N=C(\S)Cl | 25.9 |
| N=C1NN1C(=S)Cl | 48.6 |

| isomer | energy |
|---|---|
| OC1(Cl)C=CC/C1=C/Cl | 0.0 |
| ClC[C@@]12CC=C[C@]1(Cl)O2 | 12.6 |
| Cl/C=C1/CC[C@@H]2O[C@]12Cl | 18.5 |